Computed barriers and reaction energies (gas phase, no zero-point energy; products apart; machine-learned potential, ±0.6 kcal/mol)

reactant: C[C:1](C(Cl)OC[OH:3])=[O:2]
product: C[C@@:1]1([OH:2])[C@H](Cl)OC[O:3]1
bonds: broken O3–H4; formed C1–O3, O2–H4
barrier: 43.0 kcal/mol
reaction energy: -4.6 kcal/mol

reactant: CC(=O)C(Cl)[O:1][CH2:2][OH:3]
product: CC(=O)C(Cl)[OH:1].[CH2:2]=[O:3]
bonds: broken O1–C2, O3–H4; formed O1–H4
barrier: 53.2 kcal/mol
reaction energy: 13.8 kcal/mol

reactant: CC(=[O:1])[CH:2](Cl)OCO
product: C/C([OH:1])=[C:2](/Cl)OCO
bonds: broken C2–H3; formed O1–H3
barrier: 72.2 kcal/mol
reaction energy: 11.6 kcal/mol

reactant: OCOC(Cl)C([CH3:1])=[O:2]
product: OCOC(Cl)C(=[CH2:1])[OH:2]
bonds: broken C1–H3; formed O2–H3
barrier: 74.6 kcal/mol
reaction energy: 10.2 kcal/mol

reactant: O=[C:2](C(Cl)OC[OH:3])[CH3:1]
product: O=[C:2]1C(Cl)OC[O:3]1.[CH4:1]
bonds: broken C1–C2, O3–H4; formed C1–H4, C2–O3
barrier: 78.3 kcal/mol
reaction energy: 0.1 kcal/mol

reactant: C[C:1](=O)[CH:2](Cl)OC[OH:3]
product: C[C:1](=O)[O:3]CO[CH2:2]Cl
bonds: broken C1–C2, O3–H4; formed C1–O3, C2–H4
barrier: 85.2 kcal/mol
reaction energy: -9.3 kcal/mol

reactant: CP[C@H]1[C@H](C)[O:1][C@@H:2]1[OH:3]
product: CP[C@@H]([C@H](C)[OH:1])[CH:2]=[O:3]
bonds: broken O1–C2, O3–H4; formed O1–H4
barrier: 42.0 kcal/mol
reaction energy: -11.5 kcal/mol

reactant: CP[C@H:1]1[C@H:2](C)[O:3][C@@H:4]1O
product: CP/[CH:1]=[CH:2]/C.O[CH:4]=[O:3]
bonds: broken C1–C4, C2–O3
barrier: 49.3 kcal/mol
reaction energy: -5.9 kcal/mol

reactant: CP[C@H:1]1[C@H:2](C)[O:3][C@@H:4]1O
product: CP/[CH:1]=[CH:4]/O.C[CH:2]=[O:3]
bonds: broken C1–C2, O3–C4
barrier: 53.7 kcal/mol
reaction energy: 10.1 kcal/mol

reactant: CP[C@H:1]1[C@H](C)O[C@@H:2]1[OH:3]
product: CP[C:1]1=[CH:2]OC1C.[OH2:3]
bonds: broken C1–H4, C2–O3; formed O3–H4
barrier: 68.0 kcal/mol
reaction energy: 23.2 kcal/mol